Isomers, calculated energies in kJ/mol (gas phase, no zero-point energy; best shapes found; ±3 kJ/mol)

isomer,energy
N#C[C@@H](CN)[C@@H](O)C=C(F)F,0
NC/C=C1\NC(F)(F)C1C=O,19
NCC=C=NC(F)(F)/C=C\O,77

---

isomer,energy
NC1=C(F)CCC1(O)C=O,0
C/C=C(F)/C(N)=C(/O)C=O,26
CC/C(F)=C(/N)C(O)=C=O,122
CC/C(F)=C1/NC1(O)C=O,174

---

isomer,energy
CC/C(=N/O)NC(C)=O,0
CCC1=NOC(C)(N)O1,32
CC/C(=N/O)OC(C)=N,92
CC/C(=[NH+]/[O-])OC(C)=N,147

---

isomer,energy
O=C1NCCCCC1CS,0
NCCCCC1CSC1=O,74
C[C@@H](CCN)C(=O)[C@@H]1CS1,117
NCC[C@@H]1C[C@@H](CS)C1=O,135
NC/C=C/CC(C=O)CS,154

---

isomer,energy
FC1=CCO/C1=C\S,0
FC1=C(C=S)OCC1,21
O=C(C=S)C1(F)CC1,55
FC12CCOC1=CS2,78

---

isomer,energy
C=C/C=C/C(N)(Cl)C=O,0
CC1=C[C@@H]2[C@H](O1)[C@]2(N)Cl,10
C=C1C[C@@H]2[C@H](O1)[C@]2(N)Cl,26
C#C/C=C/[C@H](O)[C@H](N)Cl,76
C#C/C=C/C(N)(Cl)CO,77
C=C=C[C@@H]1[C@H](O)[C@]1(N)Cl,130